Isomers, calculated energies in kcal/mol (electronic energies, gas phase; best shapes found; machine-learned potential, ±0.6 kcal/mol)

isomer,energy
Cc1cc(Cl)c2n1CNO2,0.0
CC#CC(Cl)C1=NCNO1,24.6
CC#CC(Cl)C(=O)N1CN1,28.3
CC#CC(Cl)C1=[NH+]C[N-]O1,64.1

isomer,energy
Cc1cccc(N[N+](=O)[O-])c1,0.0
Cc1cccc(/N=[N+](\[O-])O)c1,6.9
CC1=CC=CC(=N)C1ON=O,12.6
CC1=CC(=N)C(ON=O)C=C1,13.0
Cc1cccc(O[N+](=N)[O-])c1,13.7

isomer,energy
CC/C=C(/C)C#N,0.0
CC/C=C(\C)C#N,1.5
C=C/C=C(/C)C=N,17.5
CC1=CC(C)C1=N,22.9
C/C=C\C(C)=C=N,27.9
C/C=C\C1(C)C=N1,46.7

isomer,energy
CCC(=O)C(C)C#N,0.0
CC/C(O)=C(\C)C#N,4.0
CCC(=O)C(C)=C=N,18.6
CC(=C=N)C1(O)CC1,46.0